Computed reactions, easiest found (gas phase, electronic energies; reactants and products apart; closed-shell steps only; machine-learned potential)

**FC(CS)O/N=C1\NS1**
- FC(CS)ON=C=[NH+][S-]: Ea = 1.52 ± 0.03 eV   reaction energy 0.80 ± 0.03 eV  (ring opening)

* * *

**O=C(Cl)C1=C(F)N=CC1=O**
- O=C=C1C(=O)C(Cl)N=C1F: Ea = 1.63 ± 0.03 eV   reaction energy -0.28 ± 0.03 eV  ([1,5] shift of a group)
- O=C1C=NC2(F)OC(Cl)=C12: Ea = 2.15 ± 0.03 eV   reaction energy 1.66 ± 0.03 eV  (ring closure (ring of 4))
- O=C=C/N=C(/F)C(Cl)=C=O: Ea = 2.57 ± 0.09 eV   reaction energy 1.34 ± 0.03 eV
- O=C1C2=C(Cl)OC1N=C2F: Ea = 3.05 ± 0.03 eV   reaction energy 2.91 ± 0.03 eV  (ring closure (ring of 5))
- [C-]#[N+]/C(F)=C(\C=O)C(=O)Cl: Ea = 3.18 ± 0.03 eV   reaction energy 1.10 ± 0.03 eV
- O=C(Cl)C1=C(F)N=C=C1O: Ea = 3.42 ± 0.03 eV   reaction energy 2.58 ± 0.09 eV  ([1,3] hydrogen shift)
- O=C(Cl)C1=C(F)N[C]C1=O: Ea = 3.68 ± 0.03 eV   reaction energy 1.71 ± 0.03 eV  ([1,2] hydrogen shift)

* * *

**BC(N)C1=NOC(=C=C)CS1**
- BC(N)C(=S)N=O.C=C=C=C: Ea = 2.85 ± 0.09 eV   reaction energy 2.47 ± 0.09 eV  (retro-[4+2] cycloaddition)

* * *

**O=C1N=CC1Br**
- O=C=N/C=C/Br: Ea = 0.98 ± 0.02 eV   reaction energy -0.86 ± 0.02 eV  (ring opening)
- C#N.O=C=CBr: Ea = 1.92 ± 0.02 eV   reaction energy 0.57 ± 0.02 eV  (retro-[2+2] cycloaddition)
- O=C(Br)C1C=N1: Ea = 2.14 ± 0.02 eV   reaction energy 0.46 ± 0.02 eV

* * *

**NC1=NCNC1=S**
- C=[N+]=C(N)C(=N)[S-]: Ea = 1.87 ± 0.02 eV   reaction energy 1.82 ± 0.02 eV  (ring opening)
- NC1=NCN=C1S: Ea = 1.96 ± 0.02 eV   reaction energy 0.52 ± 0.02 eV  ([1,3] hydrogen shift)
- C=NC(=N)C(=N)S: Ea = 2.29 ± 0.02 eV   reaction energy 1.61 ± 0.02 eV
- Nc1[nH]c[nH+]c1[S-]: Ea = 2.56 ± 0.02 eV   reaction energy 0.71 ± 0.02 eV  ([1,2] hydrogen shift)
- N=C1NCNC1=S: Ea = 2.68 ± 0.02 eV   reaction energy 0.43 ± 0.02 eV  ([1,3] hydrogen shift)
- NC1=C([S-])[NH2+]C=N1: Ea = 3.24 ± 0.02 eV   reaction energy 2.10 ± 0.02 eV  ([1,2] hydrogen shift)
- NC1=[NH+]CN=C1[S-]: Ea = 3.91 ± 0.02 eV   reaction energy 0.75 ± 0.02 eV  (hydrogen shift)
- NC1=NC=[NH+]C1[S-]: Ea = 4.26 ± 0.02 eV   reaction energy 0.99 ± 0.02 eV  (hydrogen shift)
- N=C=NCNC=S: Ea = 4.48 ± 0.02 eV   reaction energy 1.27 ± 0.02 eV

* * *

**CCC1=C(N)NCO1**
- C=[NH+]/C(N)=C(\[O-])CC: Ea = 1.18 ± 0.02 eV   reaction energy 0.44 ± 0.02 eV  (ring opening)
- CCC1=C([NH-])[NH2+]CO1: Ea = 2.73 ± 0.02 eV   reaction energy 1.89 ± 0.02 eV  ([1,3] hydrogen shift)
- CCC1OCNC1=N: Ea = 2.99 ± 0.02 eV   reaction energy -0.46 ± 0.02 eV  ([1,3] hydrogen shift)
- C=NC(N)C(=O)CC: Ea = 3.12 ± 0.02 eV   reaction energy -0.13 ± 0.02 eV
- C.C=C1OCNC1=N: Ea = 3.21 ± 0.02 eV   reaction energy 0.30 ± 0.02 eV  (loss of methane)
- CCC1OCN=C1N: Ea = 3.25 ± 0.02 eV   reaction energy -0.72 ± 0.02 eV

* * *

**O=C(PC#CF)C1=C(O)C1**
- O=C1C/C1=C(/O)PC#CF: Ea = 0.79 ± 0.03 eV   reaction energy -0.10 ± 0.03 eV  ([1,5] hydrogen shift)
- OC1=CC/1=C(\O)PC#CF: Ea = 2.31 ± 0.03 eV   reaction energy 0.54 ± 0.03 eV  ([1,5] hydrogen shift)
- CC(=C=O)C(=O)PC#CF: Ea = 2.59 ± 0.03 eV   reaction energy -1.92 ± 0.03 eV
- O=C1CC1C(=O)PC#CF: Ea = 3.00 ± 0.03 eV   reaction energy -0.84 ± 0.03 eV

* * *

**NNC[C@H](P)[Si@H](N)CO**
- C[Si@@](N)(O)[C@@H](P)CNN: Ea = 2.53 ± 0.03 eV   reaction energy -2.35 ± 0.03 eV
- NNC[C@H](P)C[Si@H](N)O: Ea = 2.73 ± 0.03 eV   reaction energy -1.81 ± 0.03 eV
- N.N=C[C@H](P)[Si@H](N)CO: Ea = 3.07 ± 0.03 eV   reaction energy -0.59 ± 0.03 eV  (loss of ammonia)

* * *

**CC1(S)C=CN1.CCC1C=C1O**
- CC[C@H]1C[C@]1(O)[C@@H]1C=N[C@@]1(C)S: Ea = 1.22 ± 0.04 eV   reaction energy -2.53 ± 0.04 eV  (addition)

* * *

**CCC(=N)C(=O)CO**
- C=O.CCC(N)=C=O: Ea = 2.40 ± 0.03 eV   reaction energy 1.64 ± 0.02 eV  (loss of formaldehyde)
- CCC1(N)OCC1=O: Ea = 2.77 ± 0.02 eV   reaction energy 0.44 ± 0.02 eV
- CC/C(N)=C(\O)C=O: Ea = 2.99 ± 0.02 eV   reaction energy -0.08 ± 0.02 eV
- C=O.CCC=N.[C-]#[O+]: Ea = 3.14 ± 0.03 eV   reaction energy 1.23 ± 0.03 eV
- C/C=C(\N)C(=O)CO: Ea = 3.41 ± 0.02 eV   reaction energy -0.11 ± 0.02 eV  ([1,3] hydrogen shift)
- C=C.N=C=C(O)CO: Ea = 3.42 ± 0.02 eV   reaction energy 2.49 ± 0.02 eV  (loss of ethylene)
- CC.N#CC(=O)CO: Ea = 4.86 ± 0.09 eV   reaction energy 0.70 ± 0.02 eV  (loss of ethane)

* * *

**C=C1C/C(=C\C#CN)ON1**
- C=C([NH-])CC(=O)C=C=C=[NH2+]: Ea = 0.95 ± 0.09 eV   reaction energy 0.03 ± 0.09 eV  (ring opening)

* * *

**COC1CCNO1**
- C1=CONC1.CO: Ea = 3.09 ± 0.02 eV   reaction energy 1.11 ± 0.02 eV  (loss of methanol)
- CONCCC=O: Ea = 3.31 ± 0.02 eV   reaction energy 0.30 ± 0.02 eV
- CO/C=C\CNO: Ea = 3.52 ± 0.02 eV   reaction energy 0.79 ± 0.02 eV